Easiest reactions found, calculated (gas phase, no zero-point energy; products apart; from a machine-learned potential)

reaction, barrier, reaction energy (kJ/mol)
CSCC=O>>C=CO.C=S  199 ± 2  +145 ± 1
CSCC=O>>CS/C=C/O  283 ± 2  +35 ± 1
CSCC=O>>C=C=O.CS  291 ± 8  +88 ± 2
CSCC=O>>C.C=S.[C-]#[O+]  312 ± 2  +96 ± 2
CSCC=O>>CSC=C=O.[H][H]  326 ± 2  +146 ± 2
CSCC=O>>COC1CS1  341 ± 2  +67 ± 2
CSCC=O>>O=C1CSC1.[H][H]  401 ± 2  +115 ± 1